Calculated reaction energies (electronic energies, gas phase; reactants and products apart; closed-shell steps only; from a machine-learned potential, ±0.5 kcal/mol)

product, reaction energy (kcal/mol)

Reactions of C=CCOCF.CN(N)C1CN1
CN(N)C1CN1CCCOCF	-21  (addition)
CN(N)C1(CCCOCF)CN1	-28  (addition)
NN(CCCCOCF)C1CN1	-23  (addition)

---

Reactions of C/C(O)=C/C=C(\C)O
C=C(O)C/C=C(/C)O	3
C=C(O)/C=C\C(C)O	9  ([1,5] hydrogen shift)
C[C@]1(O)C=C[C@@]1(C)O	15  (ring closure (ring of 4))
CC(=O)C/C=C(/C)O	-10  ([1,3] hydrogen shift)
CC(=O)/C=C/C(C)O	-3  ([1,5] hydrogen shift)
CC#C/C=C(/C)O.O	24  (loss of water)